Isomers, calculated energies in kcal/mol (gas phase, no zero-point energy; best shapes found; machine-learned potential)

isomer,energy
CC(C)C1CCOC1,0.0
C=C(CCO)C(C)C,7.0 ± 0.3
C[C@H]1C[C@]1(C)CCO,14.7 ± 0.3

---

isomer,energy
CC(N)NNC#N,0.0
CC1(N)NN=C1N,2.5 ± 0.5
CC1(N)NNC1=N,4.5 ± 0.5
CC(=N)C(=[NH2+])N[NH-],8.4 ± 0.5

---

isomer,energy
C=C1CN=C1C(N)(Cl)CC,0.0
C=C=C(N=C)C(N)(Cl)CC,11.8 ± 0.7
CC[C@](N)(Cl)C1=N[C@H]2C[C@@H]12,21.6 ± 0.7

---

isomer,energy
C=CC(=S)C(C)=C=C=S,0.0
C=C1C(=C=S)C(C)=C1S,1.1 ± 0.6
C#C/C(S)=C(/C)C=C=S,5.7 ± 0.6
C=C=C(S)C(C)=C=C=S,14.1 ± 0.6
C=C1S/C1=C(/C)C#CS,19.4 ± 0.6